Computed reactions, easiest found (gas phase, electronic energies; reactants and products apart; closed-shell steps only; machine-learned potential)

reaction, barrier, reaction energy (kJ/mol)
C=NC(=C)C(=C=O)N(C)N >> C=NC(=C)/C(=C\[O-])[N+](C)=N  154 ± 3  -5 ± 3
C=NC(=C)C(=C=O)N(C)N >> C=C1NCNN(C)C1=C=O  214 ± 3  -57 ± 3
C=NC(=C)C(=C=O)N(C)N >> C=NC(C)=C=C=O.C=NN  244 ± 3  64 ± 3
CN=C=C=C(F)OC1(S)CC1 >> CN=C=CC(=O)F.S=C1CC1  60 ± 3  -54 ± 3
CN=C=C=C(F)OC1(S)CC1 >> CN=C=CC(=O)F.SC1=CC1  183 ± 3  11 ± 3
CN=C=C=C(F)OC1(S)CC1 >> CN=C=C=C(O)F.S=C1CC1  242 ± 3  101 ± 3
CN=C=C=C(F)OC1(S)CC1 >> CCC(=S)OC(F)=C=C=NC  269 ± 3  -58 ± 3
CC(Br)C(N)=O.CO >> CO[C@](N)(O)[C@@H](C)Br  145 ± 2  -1 ± 2
CNC1=C(N)C1.SCC1BC1 >> CNC(=C=[NH2+])C[BH-]1CC1CS  10 ± 3  -167 ± 3
C=CC1=C(N)C(O)(C=C)CC1 >> C=CC1(O)CC/C(=C/C)C1=N  147 ± 3  9 ± 3
C=CC1=C(N)C(O)(C=C)CC1 >> C=CC1(O)CCC2(CC2)C1=N  358 ± 9  35 ± 3
C=CC1=C(N)C(O)(C=C)CC1 >> C=C.C=CC1=C(N)C(=O)CC1  371 ± 3  23 ± 3
C/C=C(/OC=N)C(C)N >> C#N.CCC(=O)C(C)N  160 ± 3  -18 ± 3
C/C=C(/OC=N)C(C)N >> CC#CC(C)N.NC=O  230 ± 3  50 ± 3
C/C=C(/OC=N)C(C)N >> CC=C=C(C)N.NC=O  239 ± 3  43 ± 3
C/C=C(/OC=N)C(C)N >> C/C(N)=C1\OCNC1C  278 ± 9  -23 ± 3
C/C=C(/OC=N)C(C)N >> C[C@@H](C=N)C(=O)[C@H](C)N  289 ± 3  -51 ± 3
C/C=C(/OC=N)C(C)N >> CC=C=C(C)N.N=CO  309 ± 3  88 ± 3
OCC(Br)c1ccncc1 >> Br.O=CCc1ccncc1  224 ± 3  45 ± 3
OCC(Br)c1ccncc1 >> Br.O/C=C/c1ccncc1  246 ± 9  64 ± 3
OCC(Br)c1ccncc1 >> Br/C=C1/C=CN=CC1.C=O  270 ± 3  208 ± 3
OCC(Br)c1ccncc1 >> C=C(Br)c1ccncc1.O  291 ± 3  54 ± 3
OCC(Br)c1ccncc1 >> Br[C@H]1CO[C@]12C=CN=CC2  337 ± 3  171 ± 3
OCC(Br)c1ccncc1 >> Br[C@H]1CO[C@@]12C=CN=CC2  348 ± 3  173 ± 3
OCC(Br)c1ccncc1 >> Br[C@H]1CO[C@@H]2CN=CC=C12  374 ± 3  108 ± 3
OCC(Br)c1ccncc1 >> Br[C@H]1CO[C@@H]2C=NC=C[C@@H]12  395 ± 3  134 ± 3
OCC(Br)c1ccncc1 >> Br[C@H]1CO[C@H]2C=NC=C[C@H]12  396 ± 3  134 ± 3
OCC(Br)c1ccncc1 >> BrCc1ccncc1.C=O  402 ± 3  89 ± 3
NC(=O)C(Br)CS >> N.O=C1SCC1Br  163 ± 2  97 ± 2
NC(=O)C(Br)CS >> N[C@]1(O)SC[C@@H]1Br  164 ± 2  84 ± 2
NC(=O)C(Br)CS >> N=C(O)C(Br)CS  202 ± 2  57 ± 2
NC(=O)C(Br)CS >> C=S.N/C(O)=C\Br  213 ± 2  219 ± 2
NC(=O)C(Br)CS >> N/C(O)=C(\Br)CS  222 ± 2  92 ± 2
NC(=O)C(Br)CS >> Br.NC(=O)/C=C/S  242 ± 2  76 ± 2
NC(=O)C(Br)CS >> N=C=O.SCCBr  362 ± 2  69 ± 2
NC(=O)C(Br)CS >> C=S.NC(=O)CBr  364 ± 2  122 ± 2
CC(=O)NCCBr.COO >> COOC(C)=O.NCCBr  142 ± 3  19 ± 3
CC(=O)NCCBr.COO >> C=O.CC(O)(O)NCCBr  251 ± 3  -184 ± 3
CC(O)(C#N)CN=C=O >> C=NC(=O)N=C=C(C)O  252 ± 3  197 ± 3
CC(O)(C#N)CN=C=O >> CC(=O)CN=C=O.[C-]#[NH+]  258 ± 3  119 ± 3
CC(O)(C#N)CN=C=O >> CC1(C#N)CNC(=O)O1  269 ± 3  -53 ± 3
CC(O)(C#N)CN=C=O >> C/C(C#N)=C\N=C=O.O  306 ± 3  33 ± 3
CC(O)(C#N)CN=C=O >> C=C(C#N)CN=C=O.O  313 ± 3  59 ± 3
CC(O)(C#N)CN=C=O >> CC(=O)C#N.CN=C=O  406 ± 3  72 ± 3
C[C@H](N)[C@H](O)[C@](C)(N)C#N >> C/C(N)=C/C(C)(N)C#N.O  336 ± 3  34 ± 3
C[C@H](N)[C@H](O)[C@](C)(N)C#N >> C[C@H](N)[C@@H]1OC(=N)[C@@]1(C)N  340 ± 3  54 ± 3
C[C@H](N)[C@H](O)[C@](C)(N)C#N >> CC(N)C#N.CC(N)C=O  386 ± 3  73 ± 3
C[C@H](N)[C@H](O)[C@](C)(N)C#N >> CC(=N)C#N.CC(N)CO  420 ± 3  91 ± 3
ClCCBr.F >> Cl.FCCBr  204 ± 2  27 ± 1